Calculated reactions, lowest barriers found (electronic energies, gas phase; products apart; ±0.7 kcal/mol)

COCCC(=O)C(O)P(C)C
→ COCCC(=O)C=O.CPC: barrier 51.3 kcal/mol, ΔE 25.1 kcal/mol
→ COCC/C(O)=C(\O)P(C)C: barrier 70.7 kcal/mol, ΔE 9.9 kcal/mol
→ COCCC=O.CP(C)C=O: barrier 106.8 kcal/mol, ΔE 24.3 kcal/mol

---

CC1=C([SiH3])C2=CC2OC1
→ C=C(C)C([SiH3])=C=CC=O: barrier 22.1 kcal/mol, ΔE -30.5 kcal/mol
→ CC1(C([SiH3])=C2C=C2)CO1: barrier 46.5 kcal/mol, ΔE 16.2 kcal/mol
→ CC1=COC2CC2=C1[SiH3]: barrier 46.8 kcal/mol, ΔE -10.6 kcal/mol
→ CC1COC2=CC2=C1[SiH3]: barrier 62.4 kcal/mol, ΔE 11.3 kcal/mol
→ CC1=COCC=C=C1[SiH3]: barrier 69.4 kcal/mol, ΔE -13.4 kcal/mol
→ C=C1COC2CC2=C1[SiH3]: barrier 73.9 kcal/mol, ΔE -7.7 kcal/mol